[R]CC(=O)C=C with vinyl alcohol (addition): calculated barriers against R (gas phase, electronic energies; relative to separate molecules; lowest routes found)

R = 2-thienyl: C=CC(=O)Cc1cccs1.C=CO → CC(CC=O)C(=O)Cc1cccs1

R,barrier / kcal/mol,reaction energy / kcal/mol
chloromethyl,25.3 ± 0.7,-33.4 ± 0.7
carbamoyl,25.6 ± 0.8,-33.6 ± 0.8
ethynyl,25.8 ± 0.4,-35.7 ± 0.4
2-thienyl,26.2 ± 0.9,-35.8 ± 0.9
carboxymethyl,26.4 ± 0.5,-32.5 ± 0.5
H,27.0 ± 0.3,-34.4 ± 0.3
bromo,27.5 ± 0.6,-35.7 ± 0.6
formyl,27.9 ± 0.4,-34.6 ± 0.4
methylthio,29.6 ± 0.7,-33.4 ± 0.7